Calculated reactions, lowest barriers found (gas phase, no zero-point energy; products apart; ±0.6 kcal/mol)

From O=CN(S)C1=CC1Br

| product | barrier (kcal/mol) | reaction energy (kcal/mol) |
|---|---|---|
| O=CBr.SN=C1C=C1 | 29.5 | 30.2 |
| C#CC(Br)O/C=N/S | 57.2 | 6.9 |
| O=C/[N+]([S-])=C1\CC1Br | 60.5 | 6.4 |